Loss of ethylene: 12 computed examples (gas phase, no zero-point energy; products apart; closed-shell steps only; machine-learned potential, ±0.7 kcal/mol)

(reaction energy; kcal/mol)
C=C[SiH2]N(C)NC(C)C | C=C.CC(C)N[N+](C)=[SiH-] | 36
C=CC(=C=N)OCC | C=C.C=CC(O)=C=N | 19
CCN(C#CN[SiH2]C)C(N)N | C=C.C[SiH2]NC=C=NC(N)N | 15
C=CC(C)(CC)OC(=N)SC | C/C=C(\C)OC(=N)SC.C=C | 25
CCC(=S)C(C)(N)CC | C=C.CCC(C)(N)C=S | 30
C=CC(=C=N)OCC | C=C.C=CC(=O)C=N | -3
C#C/C(C)=C/OCC | C#CC(C)C=O.C=C | 15
BCC(C)N(CC)/C(O)=C/C | BCC(C)/N=C(\O)CC.C=C | 8
CCN/C(=C/C=N)C(C)CF | C=C.CC(CF)C(=N)CC=N | 24
C=C(BS)C(CC)CCC | C=C.C=C(BS)C(C)CC | 26
CCCC(=N)C(O)CSS | C=C.C=C(N)C(O)CSS | 27
CCP(CN)C(C)O | C=C.CC(O)PCN | 35